Isomers by computed energy, kcal/mol (gas phase, electronic energies; best shapes found; machine-learned potential, ±0.6 kcal/mol)

isomer,energy
C=C1CC(SCCl)=CCS1,0
C=C/C(=C\C(=C)S)SCCl,17
C=CC1(SCCl)CC(=S)C1,18

isomer,energy
CC/N=C/C(S)=N/C,0
CCN=C=C(S)NC,25
CCN=C=C([S-])[NH2+]C,43